Computed reactions and their energies (electronic energies, gas phase; reactants and products apart; machine-learned potential, ±0.5 kcal/mol)

Reactions of C=CC(N=C)NC
→ C=C/C=N/C.C=N: reaction energy 11.4 kcal/mol
→ C=N.C=N/C=C/C: reaction energy 12.7 kcal/mol
→ CNC1=NCCC1: reaction energy -36.1 kcal/mol
→ C#C.C/N=C/NC: reaction energy 25.9 kcal/mol
→ CN[C@@H]1[C@H]2CCN21: reaction energy 15.7 kcal/mol


Reactions of CC1NC(=O)O1.CSC1=C(C)N1
→ CSC1=N[C@@]1(C)[C@]1(O)N[C@@H](C)O1: reaction energy -33.6 kcal/mol


Reactions of NC/C=C/O.[SiH4]
→ NC/C=C/O[SiH3].[H][H]: reaction energy -15.5 kcal/mol
→ NCC([SiH3])CO: reaction energy -25.2 kcal/mol


Reactions of C#CC1=CC1.NC/N=C/CS
→ NCN1[C@@H](CS)C=C=C2C[C@H]21: reaction energy -18.5 kcal/mol
→ NCN1C=C=C2C[C@@H]2[C@H]1CS: reaction energy -16.2 kcal/mol
→ C#CC1(N(/C=C/S)CN)CC1: reaction energy -40.7 kcal/mol
→ NC/N=C/CSC=C=C1CC1: reaction energy -38.5 kcal/mol
→ C=CC#CCSC/C=N/CN: reaction energy -53.8 kcal/mol